Calculated reactions (gas phase, no zero-point energy; ±0.6 kcal/mol)

Reactions of CC(=O)CC(=O)N=[N+]=[N-]

| product | barrier (kcal/mol) | kind |
|---|---|---|
| CC(=O)Cc1nnno1 | 18.9 | ring closure (ring of 5) |
| CC(=O)CN=C=O.N#N | 27.0 | loss of nitrogen |
| CC(=O)C=C=O.[N-]=[N+]=N | 56.2 |  |
| C/C(O)=C\C(=O)N=[N+]=[N-] | 57.2 | [1,3] hydrogen shift |
| CC1(N=[N+]=[N-])CC(=O)O1 | 57.3 |  |
| C=C=O.CC(=O)N=[N+]=[N-] | 64.2 | loss of ketene |
| CC(=O)C/N=N\N=C=O | 72.4 | [1,4] shift of a group |